Computed reactant, transition state and product (electronic energies, gas phase; ±0.7 kcal/mol)

C=C1CCOC(=O)C1(C)F → C=C1CCOC(=O)C1=C.F (loss of hydrogen fluoride)

Start (Å)
C -1.6 -1.1 0.2
C -0.8 -0.2 -0.2
C -0.5 0.2 -1.6
C 0.9 -0.2 -1.9
O 1.9 0.3 -1.0
C 1.6 0.4 0.3
O 2.5 0.5 1.1
C 0.1 0.5 0.8
C 0.0 0.2 2.2
F -0.1 1.9 0.6
H -2.2 -1.6 -0.5
H -1.7 -1.4 1.2
H -0.7 1.3 -1.7
H -1.2 -0.3 -2.3
H 1.2 0.3 -2.9
H 1.0 -1.3 -1.9
H -1.0 0.4 2.6
H 0.7 0.8 2.8
H 0.3 -0.9 2.4

Saddle point (Å), 56.3 kcal/mol above the start
C -1.8 -1.1 0.2
C -0.8 -0.3 -0.1
C -0.5 0.3 -1.5
C 0.9 -0.2 -1.9
O 1.9 0.1 -1.0
C 1.7 0.1 0.3
O 2.6 0.1 1.1
C 0.3 -0.0 0.9
C 0.1 0.1 2.2
F 0.2 2.0 0.7
H -2.6 -1.3 -0.5
H -1.9 -1.5 1.2
H -0.5 1.4 -1.4
H -1.3 -0.0 -2.2
H 1.2 0.3 -2.8
H 0.9 -1.3 -2.1
H -0.9 -0.2 2.6
H 0.1 1.3 1.9
H 1.0 -0.1 2.9

Product (Å), 5.0 kcal/mol from the start
C -1.8 -1.1 0.2
C -0.7 -0.4 -0.1
C -0.4 0.2 -1.4
C 0.9 -0.3 -1.9
O 2.0 -0.0 -1.0
C 1.8 -0.0 0.4
O 2.7 0.1 1.1
C 0.4 -0.2 0.9
C 0.2 -0.2 2.2
F -0.3 2.8 0.9
H -2.6 -1.2 -0.6
H -2.0 -1.6 1.1
H -0.4 1.3 -1.3
H -1.2 -0.0 -2.1
H 1.2 0.1 -2.8
H 0.8 -1.4 -2.0
H -0.8 -0.3 2.7
H -0.1 2.0 1.4
H 1.0 -0.1 2.9

Bond lengths, start to saddle to product (Å; atoms in order): C8–F10 1.41, 2.02, 3.10; C9–H18 1.09, 1.27, 2.38; F10–H18 2.57, 1.37, 0.92


Cc1ccc(-c2cnc[nH]2)cc1 → Cc1ccc(C2C=NC=N2)cc1 ([1,5] hydrogen shift)

Start (Å)
C -2.9 -0.7 0.3
C -1.8 -0.1 0.7
N -2.2 0.6 1.8
C -3.5 0.3 2.1
N -4.0 -0.5 1.1
C -0.5 -0.1 0.1
C 0.4 1.0 0.3
C 1.7 1.1 -0.2
C 2.1 -0.0 -1.0
C 3.5 0.0 -1.5
C 1.3 -1.1 -1.1
C 0.0 -1.1 -0.6
H -3.1 -1.4 -0.6
H -1.6 1.1 2.4
H -4.0 0.7 2.9
H 0.0 1.9 0.8
H 2.3 1.9 -0.1
H 3.6 -0.5 -2.5
H 4.2 -0.5 -0.8
H 3.9 1.0 -1.7
H 1.7 -2.0 -1.7
H -0.6 -2.0 -0.7

Saddle point (Å), 52.4 kcal/mol above the start
C -2.9 -0.9 0.5
C -1.7 -0.1 0.9
N -2.2 0.9 1.8
C -3.5 0.6 1.9
N -4.0 -0.4 1.1
C -0.4 -0.1 0.3
C 0.4 1.1 0.4
C 1.6 1.1 -0.3
C 2.1 0.1 -1.0
C 3.5 0.1 -1.6
C 1.3 -1.1 -1.1
C 0.1 -1.2 -0.5
H -3.0 -1.7 -0.2
H -1.6 -0.2 2.1
H -4.1 1.2 2.6
H 0.0 1.9 0.9
H 2.2 2.0 -0.2
H 3.5 -0.4 -2.6
H 4.2 -0.3 -1.0
H 3.8 1.1 -1.8
H 1.7 -1.9 -1.7
H -0.5 -2.1 -0.6

Product (Å), 21.0 kcal/mol from the start
C -2.8 -0.7 0.5
C -1.6 -0.5 1.3
N -2.0 0.6 2.2
C -3.2 0.9 1.8
N -3.8 0.1 0.8
C -0.3 -0.3 0.5
C 0.2 1.0 0.3
C 1.3 1.2 -0.5
C 2.0 0.1 -1.0
C 3.2 0.3 -1.9
C 1.5 -1.2 -0.8
C 0.3 -1.4 -0.0
H -2.9 -1.5 -0.3
H -1.4 -1.4 2.0
H -3.8 1.7 2.3
H -0.3 1.9 0.8
H 1.7 2.2 -0.6
H 3.1 -0.2 -2.8
H 4.1 -0.1 -1.4
H 3.4 1.3 -2.0
H 2.0 -2.0 -1.2
H -0.0 -2.4 0.2

Bond lengths, start to saddle to product (Å; atoms in order): N3–H14 1.00, 1.29, 2.07; C2–H14 2.13, 1.27, 1.10


CC1=C(Br)C(=O)/C(=C\O)O1 → Cc1oc(C=O)c(O)c1Br ([1,5] hydrogen shift)

Start (Å)
C -1.1 2.3 -0.3
C -0.4 1.0 0.0
C -0.1 0.5 1.2
Br -0.4 1.2 2.9
C 0.5 -0.8 1.0
O 0.9 -1.7 1.7
C 0.4 -0.9 -0.5
C 0.9 -2.0 -1.2
O 1.4 -3.0 -0.6
O -0.1 0.2 -1.0
H -0.4 2.9 -0.9
H -2.0 2.2 -0.9
H -1.3 2.9 0.6
H 0.9 -2.0 -2.3
H 1.4 -2.8 0.4

Saddle point (Å), 4.9 kcal/mol above the start
C -1.1 2.3 -0.3
C -0.4 1.0 0.0
C -0.1 0.4 1.2
Br -0.4 1.1 2.9
C 0.5 -0.8 0.9
O 0.9 -1.8 1.6
C 0.4 -0.9 -0.5
C 0.9 -2.0 -1.2
O 1.4 -2.9 -0.5
O -0.1 0.3 -1.1
H -0.4 2.9 -0.9
H -2.0 2.2 -0.9
H -1.3 2.9 0.6
H 1.0 -2.1 -2.3
H 1.3 -2.6 0.7

Product (Å), -2.6 kcal/mol from the start
C -1.1 2.3 -0.3
C -0.4 1.0 -0.0
C -0.1 0.4 1.2
Br -0.4 1.1 2.9
C 0.5 -0.8 0.9
O 0.9 -1.8 1.7
C 0.5 -0.9 -0.5
C 0.9 -2.0 -1.3
O 1.4 -3.0 -0.7
O -0.1 0.2 -1.0
H -0.4 2.9 -0.9
H -2.0 2.2 -0.9
H -1.3 2.8 0.6
H 0.9 -2.0 -2.4
H 1.3 -2.5 1.2

Bond lengths, start to saddle to product (Å; atoms in order): O9–H15 0.99, 1.21, 1.96; O6–H15 1.81, 1.23, 0.98